Lowest calculated barriers found (gas phase, electronic energies; products apart; from a machine-learned potential, ±0.4 kcal/mol)

Start: FN1CCCC1
- C1=NCCC1.F: barrier 43.0 kcal/mol; ΔE -35.0 kcal/mol  (loss of hydrogen fluoride)
- FC1CCCN1: barrier 56.2 kcal/mol; ΔE -47.0 kcal/mol
- FCN1CCC1: barrier 72.4 kcal/mol; ΔE -19.7 kcal/mol